Computed reactant, transition state and product (electronic energies, gas phase; ±0.4 kcal/mol)

CC(=O)C1(OC=O)C=C1 → CC(=O)C1=CC1OC=O ([3,3] sigmatropic shift)

Reactant (Å):
C 1.519 -1.137 0.599
C 1.238 0.079 -0.237
O 2.114 0.812 -0.639
C -0.195 0.393 -0.592
O -1.124 -0.632 -0.195
C -1.636 -0.510 1.037
O -1.343 0.331 1.840
C -0.661 1.790 -0.702
C -0.527 1.147 -1.819
H 2.589 -1.224 0.746
H 1.130 -2.028 0.107
H 1.017 -1.048 1.562
H -2.369 -1.303 1.205
H -0.888 2.666 -0.128
H -0.562 1.093 -2.889

Transition state (Å), 28.5 kcal/mol above it:
C 1.759 -1.374 0.068
C 1.482 0.070 -0.203
O 2.338 0.920 -0.278
C 0.072 0.523 -0.429
O -0.868 -0.822 0.629
C -1.905 -0.224 1.029
O -2.084 1.019 0.991
C -0.719 1.674 -0.208
C -0.714 1.052 -1.418
H 2.825 -1.550 -0.038
H 1.184 -2.006 -0.605
H 1.432 -1.615 1.078
H -2.721 -0.844 1.422
H -0.687 2.630 0.276
H -1.090 0.975 -2.418

Product (Å), at 2.5 kcal/mol:
C 1.538 -1.475 -0.539
C 1.478 0.014 -0.384
O 2.422 0.704 -0.081
C 0.160 0.656 -0.621
O -0.401 -0.441 1.899
C -1.525 -0.069 1.702
O -1.918 0.839 0.806
C -0.898 1.465 0.005
C -0.799 1.066 -1.404
H 2.564 -1.813 -0.435
H 1.129 -1.769 -1.505
H 0.915 -1.924 0.236
H -2.401 -0.447 2.239
H -0.739 2.474 0.364
H -1.224 1.149 -2.386

Bond lengths, start to saddle to product (Å; atoms in order): C4-O5 1.44, 1.95, 2.81; O7-C8 3.01, 1.93, 1.44